Addition, calculated reaction energy and barrier (gas phase, no zero-point energy; relative to separate molecules; closed-shell steps only; from a machine-learned potential, ±0.7 kcal/mol)

reaction energy, barrier in kcal/mol
CC1=CC(F)C1.[O-]C1=CC[NH+]=C1>>C=C1C[C@H](F)[C@@H]1[C@@H]1NCCC1=O  -48.0  12.7
C=CO.COC(C)=N>>C=COC(C)(N)OC  -5.6  29.7
C=CONC=O.CP/C(O)=N/O>>C=CONC(O)N(O)C(=O)PC  -8.6  32.3
C=NC[SiH2]N.CC#CCC=N>>C/C(=C\CC=N)C/N=C/[SiH2]N  -33.6  33.5
CC(=N)CC#N.Nc1ccccc1>>CC(=N)CC(=N)C1C=CC=CC1=N  18.9  37.0
C1=CCC=C1.CC(=N)C=O>>CC(=N)C(=O)C1C=CCC1  -24.4  37.5
C#N.CC(=N)CC#N>>C/C(=C\C#N)NC=N  -13.9  38.1
N=CCCl.c1cc[nH]c1>>Cl/C=C/NC1CC=CN1  4.4  47.7
C#CCC(C)=N.C=COC>>C#CC/C(C)=N/C(C)OC  -20.1  52.2
C=CC(C)=N.NO>>CC(=N)CCON  -14.4  52.2
CCO.N#CCC=N>>CCOC(=N)CC=N  -13.8  53.2
CC(=N)S.Nc1ccccc1>>C=C(S)NC1CC=CC=C1N  20.5  56.8
C=CN(C)C.CC(=N)C(N)=O>>CC(=N)C(=N)OCCN(C)C  5.1  64.8
CC(=N)B(O)O.c1ccncc1>>CC(=N)B(O)OC1C=NC=CC1  25.6  76.7
N=CCB(O)O.O>>ONCCB(O)O  31.3  95.7